Reactions found by calculation (gas phase, no zero-point energy; reactants and products apart; closed-shell steps only; ±0.6 kcal/mol)

reactant: CO[C@@H]1[C@H](O)[C@@H:2]([Cl:3])[C@@H:1]1C
product: CO[C@@H]1[C@H](O)[CH:2]=[C:1]1C.[ClH:3]
bonds: broken C1–H4, C2–Cl3; formed Cl3–H4
reaction energy: 21.0 kcal/mol
barrier: 64.1 kcal/mol

reactant: CO[C@H]1[C@@H](C)[C@H:1]([Cl:2])[C@H:3]1O
product: CO[C@H]1[C@@H](C)[CH:1]=[C:3]1O.[ClH:2]
bonds: broken C1–Cl2, C3–H4; formed Cl2–H4
reaction energy: 21.1 kcal/mol
barrier: 67.2 kcal/mol

reactant: CO[C@H]1[C@@H](C)[C@H:1](Cl)[C@H:2]1[OH:3]
product: CO[C@H]1[C@@H](C)[C:1](Cl)=[CH:2]1.[OH2:3]
bonds: broken C1–H4, C2–O3; formed O3–H4
reaction energy: 18.8 kcal/mol
barrier: 74.1 kcal/mol

reactant: CO[C@H:1]1[C@@H](C)[C@H](Cl)[C@H:2]1[OH:3]
product: CO[CH2:1][C@@H](C)[C@H](Cl)[CH:2]=[O:3]
bonds: broken C1–C2, O3–H4; formed C1–H4
reaction energy: -7.5 kcal/mol
barrier: 78.4 kcal/mol

reactant: CO[C@H]1[C@@H](C)[C@H:1](Cl)[C@H:2]1[OH:3]
product: CO[C@@H]([C@@H](C)[CH2:1]Cl)[CH:2]=[O:3]
bonds: broken C1–C2, O3–H4; formed C1–H4
reaction energy: -6.8 kcal/mol
barrier: 80.1 kcal/mol


reactant: NC1=[C:1](CO)[NH:2]1.OC(O)[CH:4]=[O:3]
product: NC1=[N:2][C:1]1(CO)[O:3][CH2:4]C(O)O
bonds: broken N2–H5; formed C1–O3, H5–C4
reaction energy: -54.0 kcal/mol
barrier: 9.5 kcal/mol

reactant: NC1=C(C[OH:1])N1.OC(O)[CH:3]=[O:2]
product: NC1=C(C[O:1][CH:3](C(O)O)[OH:2])N1
bonds: broken O1–H4; formed O1–C3, H4–O2
reaction energy: -18.1 kcal/mol
barrier: 35.0 kcal/mol


reactant: C=C(C=O)/C([CH3:1])=[N:2]\Cl
product: C=C(C=O)C(=[CH2:1])[NH:2]Cl
bonds: broken C1–H3; formed N2–H3
reaction energy: 8.8 kcal/mol
barrier: 61.5 kcal/mol

reactant: C=C(C=O)/[C:1]([CH3:2])=[N:3]\[Cl:4]
product: C=C(C=O)/[C:1](=[N:3]\[CH3:2])[Cl:4]
bonds: broken C1–C2, N3–Cl4; formed C1–Cl4, C2–N3
reaction energy: -12.0 kcal/mol
barrier: 69.7 kcal/mol